[R]CC(C)(N)[O-] ([1,3] hydrogen shift): computed barriers for 35 substituents R (gas phase, no zero-point energy; closed-shell steps only; lowest routes found; from a machine-learned potential)

R = acetoxy: CC(=O)OCC(C)(N)[O-] → [CH2-]C(N)(O)COC(C)=O

| R | barrier (kJ/mol) | reaction energy (kJ/mol) |
|---|---|---|
| methylthio | 176 ± 2 | 118 ± 2 |
| fluoromethyl | 177 ± 2 | 118 ± 2 |
| methoxymethyl | 177 ± 2 | 120 ± 2 |
| trifluoromethyl | 177 ± 3 | 117 ± 3 |
| fluoro | 178 ± 2 | 112 ± 2 |
| trimethylsilyl | 179 ± 3 | 116 ± 3 |
| propargyl | 179 ± 2 | 122 ± 2 |
| propynyl | 179 ± 2 | 117 ± 2 |
| acetoxy | 180 ± 3 | 116 ± 3 |
| carboxymethyl | 180 ± 3 | 119 ± 3 |
| vinyl | 180 ± 2 | 123 ± 2 |
| cyanomethyl | 180 ± 2 | 122 ± 2 |
| methoxycarbonyl | 180 ± 3 | 121 ± 3 |
| phenyl | 180 ± 3 | 123 ± 3 |
| trifluoromethoxy | 180 ± 3 | 115 ± 3 |
| 4-fluorophenyl | 181 ± 4 | 125 ± 4 |
| benzyl | 182 ± 4 | 124 ± 4 |
| ethynyl | 182 ± 2 | 118 ± 2 |
| carboxy | 183 ± 2 | 123 ± 2 |
| 2-oxopropyl | 183 ± 3 | 125 ± 3 |
| 2-furyl | 184 ± 3 | 127 ± 3 |
| methylsulfinyl | 184 ± 2 | 133 ± 2 |
| cyano | 185 ± 2 | 122 ± 2 |
| chloro | 186 ± 2 | 111 ± 2 |
| 4-cyanophenyl | 187 ± 4 | 129 ± 4 |
| 4-methoxyphenyl | 188 ± 4 | 123 ± 4 |
| acetyl | 188 ± 2 | 134 ± 2 |
| 4-pyridyl | 188 ± 3 | 125 ± 3 |
| phenoxy | 189 ± 4 | 135 ± 4 |
| bromo | 190 ± 2 | 139 ± 2 |
| hydroxy | 190 ± 2 | 139 ± 2 |
| 2-thienyl | 191 ± 3 | 134 ± 3 |
| dimethylphosphino | 195 ± 2 | 134 ± 2 |
| carbamoyl | 197 ± 2 | 157 ± 2 |
| methylsulfonyl | 231 ± 3 | 150 ± 3 |